Lowest calculated barriers found (electronic energies, gas phase; reactants and products apart; closed-shell steps only)

**CO/C(=C(/C)S)C1CC1**

| product | barrier (kJ/mol) | reaction energy (kJ/mol) | kind |
|---|---|---|---|
| CS/C(C)=C(\O)C1CC1 | 209 ± 9 | -67 ± 3 |  |
| C/C=C/C(OC)=C(\C)S | 253 ± 9 | -47 ± 3 |  |
| C=C(S)/C(=C/CC)OC | 275 ± 3 | -29 ± 3 |  |
| COC(C(C)=S)C1CC1 | 313 ± 3 | -6 ± 3 |  |
| C=C=C(OC)C1CC1.S | 374 ± 3 | 144 ± 3 | loss of hydrogen sulfide |

**C=C(C)O.Cl**

| product | barrier (kJ/mol) | reaction energy (kJ/mol) | kind |
|---|---|---|---|
| CC(C)(O)Cl | 84 ± 2 | -83 ± 1 | addition |
| CC(O)CCl | 210 ± 2 | -60 ± 1 | addition |
| C=C(C)Cl.O | 231 ± 1 | -3 ± 1 |  |

**C=C(C)[SiH3].O=[O+][O-]**

| product | barrier (kJ/mol) | reaction energy (kJ/mol) | kind |
|---|---|---|---|
| CC1([SiH3])COOO1 | 9 ± 4 | -224 ± 5 | [3+2] cycloaddition |

**C/C=C\OC.NN**

| product | barrier (kJ/mol) | reaction energy (kJ/mol) | kind |
|---|---|---|---|
| COCC(C)NN | 223 ± 2 | -83 ± 2 | addition |
| CCC(NN)OC | 232 ± 2 | -89 ± 2 | addition |
| CO[C@H](N)[C@@H](C)N | 296 ± 9 | -201 ± 2 |  |